[1,3] shift of a group: 7 computed examples (gas phase, no zero-point energy; closed-shell steps only; from a machine-learned potential, ±0.5 kcal/mol)

(reaction energy, barrier; kcal/mol)
C/C=N\C(=O)F | CC(F)N=C=O | -5 | 44
OCCC1=C[C@@H]2C[C@H]12 | OCC[C@@]12C=C[C@@H]1C2 | 2 | 32
C=C=C(Cl)CCS | SCCC#CCCl | 0 | 61
O=C=C1C2=CC12 | O=C1C2=C1C=C2 | 25 | 29
CSC1(N=C=S)CP1 | CSC1=NC(=S)PC1 | -14 | 34
CS/C(N)=C(\F)Br | CC(F)(Br)C(N)=S | -25 | 71
O=C(F)C1O[SiH2]1 | FC1=CO[SiH2]O1 | -29 | 22